Calculated relative energies of isomers, kJ/mol (electronic energies, gas phase; best shapes found; machine-learned potential)

isomer,energy
C=C1C[C@H](Br)CN1[C@@H](O)F,0
C=C(CC(Br)CF)/N=C/O,32 ± 3
C=C(Br)C/C(C)=N/C(O)F,40 ± 3

isomer,energy
CCC(O)C(=O)OC,0
CCC(O)C(=O)CO,41 ± 1
CC[C@H](O)[C@]1(O)CO1,120 ± 1

isomer,energy
CC1(C)SC=CC1=O,0
C=C1SC(C)(C)C1=O,74 ± 2
C#CC(=O)C(C)(C)S,180 ± 2
C#CC1(O)SC1(C)C,211 ± 2

isomer,energy
CCC(C)C(=O)N=C=NC,0
CCC(C)/C(=N/C#N)OC,22 ± 3
CC/C(C)=C(\NC#N)OC,84 ± 3

isomer,energy
[BH3-][O+](C)C1OCCC1=N,0
[BH3-][O+](C)COCCC#N,3 ± 3
[BH3-][O+](C)COCC=C=N,125 ± 3

isomer,energy
C/N=C(\F)C1CC1,0
N=C(CF)C1CC1,12 ± 2
FC1(C2CC2)CN1,76 ± 2
NCC(F)=C1CC1,88 ± 2

isomer,energy
COC(Br)(C=O)/C(S)=N\N,0
COC(Br)(C=O)S/C=N/N,2 ± 3
CO[C@](Br)(C=O)[C@@H](S)N=N,24 ± 3
CO[C@](Br)(C=O)[C@H]1SN1N,69 ± 3
COC(Br)(C=O)[C-]1SN1[NH3+],296 ± 3

isomer,energy
C[C@H]1CCC[SiH2][C@H]1C,0
C[C@H]1[C@@H](C)CC[C@@H]1[SiH3],40 ± 2
C=CC(C)CCC[SiH3],109 ± 2

isomer,energy
C=CCCC(=O)C=C=O,0
C#COC(=O)CCC=C,138 ± 2
C#COC1(O)CC=CC1,141 ± 2
C#COC1=CCC(C)O1,189 ± 2

isomer,energy
CN(C)C(C)(C#CBr)CN,0
C[C@]12CN[C@@H](Br)[C-]1[N+]2(C)C,80 ± 3
CC1(CN)[C-]=C(Br)[N+]1(C)C,149 ± 3